Isomers by computed energy, kcal/mol (electronic energies, gas phase; best shapes found; ±0.6 kcal/mol)

CCC(C)(P)C(C)=O < CC[C@@]1(C)P[C@@]1(C)O < C=C(O)C(C)(P)CC
0.0, 12.1, 12.4

C#CC(F)C(C)(C)C < CC(C)(C)C=C=CF < CC(C)(C)C1=CC1F < CC(C)(C)C1C=C1F
0.0, 2.1, 9.4, 23.9

C#CNC(C)C(=O)SC < C/C=C1\OC([NH-])=C[S+]1C < C/C=C(\OC1=CN1)SC
0.0, 18.9, 60.7

FC1CC(Br)=C(S)C1=S < F[C@@H]1C[C@@H](Br)C(=S)C1=S < FC1C=C(Br)C(S)=C1S < C=C(Br)C(=S)/C(S)=C/F < FC(=C=S)C/C(Br)=C/S < F[C@@H]1C[C@]2(Br)SC2=C1S < F[C@@H]1CC(Br)=C2S[C@]21S
0.0, 9.6, 10.7, 27.1, 37.6, 43.6, 44.9